Addition, calculated barrier and reaction energy (gas phase, no zero-point energy; relative to separate molecules; closed-shell steps only; from a machine-learned potential)

(barrier, reaction energy; kJ/mol)
N=Nc1nc(=N)o[nH]1.OC#C[SiH3]>>Nc1n/c(=N\NC([SiH3])=C=O)[nH]o1  5 ± 4  -215 ± 4
C=C(N)C(=O)F.S=C1C=C1>>N=C(CC1(S)C=C1)C(=O)F  80 ± 3  -45 ± 3
B1C=COC1.C1PC2CP12>>B1CO[C@@H](P2CP3C[C@@H]32)C1  166 ± 3  -44 ± 3
C=C(Cl)CNO.COCC(N)F>>COC[C@@H](F)N[C@](C)(Cl)CNO  248 ± 4  -104 ± 4
C=C(CO)N=O.C=C=NCCN>>C=C(CC(CO)N=O)/N=C/CN  110 ± 9  -130 ± 4
CC(=O)/C=C/Cl.[CH2-][S+](C)C>>CC(=O)C([CH-]Cl)C[S+](C)C  88 ± 3  56 ± 3